Calculated barriers (gas phase, electronic energies; relative to separate molecules; closed-shell steps only)

Reactant: C#CC1(Cl)NN=C1C
Product: C#C/C(Cl)=C(/C)N=N
Barrier: 1.24 ± 0.02 eV

Reactant: C#CC1(Cl)NN=C1C
Product: C#CC1=C(C)N=N1.Cl
Barrier: 2.24 ± 0.03 eV

Reactant: [CH2+][C@@]1(C)C[C@@H]1CC
Product: C=C(C)CC[CH+]C
Barrier: 0.60 ± 0.01 eV

Reactant: [CH2+][C@@]1(C)C[C@@H]1CC
Product: [CH2+]/C(C)=C/CCC
Barrier: 1.30 ± 0.01 eV

Reactant: C=C1CC(O)C(=O)CS1
Product: C=C1CO/C(=C\O)CS1
Barrier: 2.25 ± 0.03 eV

Reactant: C=C1CC(O)C(=O)CS1
Product: C=C1OCC(=S)CC1O
Barrier: 2.26 ± 0.03 eV

Reactant: C=C1CC(O)C(=O)CS1
Product: C=C=CC(O)C(=O)CS
Barrier: 3.84 ± 0.09 eV

Reactant: C=C1CC(O)C(=O)CS1
Product: C=C(C)SCC(=O)C=O
Barrier: 3.93 ± 0.03 eV

Reactant: C=C1CC(O)C(=O)CS1
Product: C=C(CC=O)SCC=O
Barrier: 4.57 ± 0.03 eV

Reactant: C=C1CC(O)C(=O)CS1
Product: O=C1CS[C@@H]2CO[C@@H]1C2
Barrier: 4.64 ± 0.03 eV

Reactant: O=C[C@@]12C[C@@H]1CC2=O
Product: C=CCC(=C=O)C=O
Barrier: 0.93 ± 0.01 eV

Reactant: O=C[C@@]12C[C@@H]1CC2=O
Product: CC1CC(=O)C1=C=O
Barrier: 2.59 ± 0.02 eV

Reactant: O=C[C@@]12C[C@@H]1CC2=O
Product: O=C=CC1C/C1=C/O
Barrier: 3.04 ± 0.01 eV

Reactant: O=C[C@@]12C[C@@H]1CC2=O
Product: O=C[C@@]12C[C@@H]1C=C2O
Barrier: 3.46 ± 0.02 eV

Reactant: O=C[C@@]12C[C@@H]1CC2=O
Product: C=C(O)C1(C=O)C=C1
Barrier: 3.49 ± 0.02 eV

Reactant: O=C[C@@]12C[C@@H]1CC2=O
Product: O=C[C@@H]1[C@H]2C[C@@]12C=O
Barrier: 3.74 ± 0.01 eV

Reactant: CN1OC(C)(O)C1(C)C
Product: CC(=O)C(C)(C)N(C)O
Barrier: 1.73 ± 0.03 eV

Reactant: CN1OC(C)(O)C1(C)C
Product: CC(=O)O.CN=C(C)C
Barrier: 2.01 ± 0.09 eV

Reactant: CN1OC(C)(O)C1(C)C
Product: C=C1ON(C)C1(C)C.O
Barrier: 3.04 ± 0.03 eV

Reactant: C=NC1NN1C.O=CC1(F)NO1
Product: C=NC1N[N+]1(C)[C-](F)NOC=O
Barrier: 2.46 ± 0.04 eV

Reactant: CO/C(Cl)=C/N.NC1=CC1(O)O
Product: CO[C@@](Cl)(C=N)[C@@]1(N)CC1(O)O
Barrier: 1.06 ± 0.04 eV

Reactant: CO/C(Cl)=C/N.NC1=CC1(O)O
Product: CO[C@@](Cl)([CH-][NH3+])[C@H]1C(=N)C1(O)O
Barrier: 2.02 ± 0.04 eV

Reactant: CO/C(Cl)=C/N.NC1=CC1(O)O
Product: COC(Cl)(CN)NC1=CC1(O)O
Barrier: 2.19 ± 0.04 eV

Reactant: CO/C(Cl)=C/N.NC1=CC1(O)O
Product: COC(Cl)(CN)C1=C(N)C1(O)O
Barrier: 4.09 ± 0.04 eV

Reactant: C/C(N)=C/C(S)=C/Cl
Product: CC(=N)/C=C(/S)CCl
Barrier: 1.17 ± 0.02 eV

Reactant: C/C(N)=C/C(S)=C/Cl
Product: C[C@@]1(N)C=C(S)[C@@H]1Cl
Barrier: 2.01 ± 0.02 eV

Reactant: C/C(N)=C/C(S)=C/Cl
Product: CC(=N)C=C=CCl.S
Barrier: 2.35 ± 0.02 eV

Reactant: C/C(N)=C/C(S)=C/Cl
Product: C=C(N)/C=C(\S)CCl
Barrier: 3.49 ± 0.03 eV